Calculated relative energies of isomers, kcal/mol (gas phase, electronic energies; best shapes found; from a machine-learned potential, ±0.4 kcal/mol)

isomer,energy
O=C1CO[C@@H]2CC[C@H]1C2,0.0
OCC(O)=C1CC=CC1,16.4
C=C(O)C(=C)CCC=O,20.8
COC1CCC(=C=O)C1,22.9
OC1=C2CCC(C2)OC1,36.5